Lowest calculated barriers found (gas phase, no zero-point energy; relative to separate molecules; products apart, ions in contact; closed-shell steps only; from a machine-learned potential)

C=C(Cl)CCCF
- C=C(C)Cl.C=CF: reaction energy 102 ± 2 kJ/mol; activation energy 251 ± 9 kJ/mol
- C=CCC(=C)Cl.F: reaction energy 60 ± 2 kJ/mol; activation energy 271 ± 2 kJ/mol  (loss of hydrogen fluoride)
- C#CCCCF.Cl: reaction energy 132 ± 2 kJ/mol; activation energy 289 ± 2 kJ/mol  (loss of hydrogen chloride)
- C=C=CCCF.Cl: reaction energy 132 ± 2 kJ/mol; activation energy 302 ± 2 kJ/mol  (loss of hydrogen chloride)
- FCC1(Cl)CCC1: reaction energy 14 ± 2 kJ/mol; activation energy 370 ± 2 kJ/mol
- ClC1=CCCC1.F: reaction energy -15 ± 2 kJ/mol; activation energy 395 ± 2 kJ/mol  (loss of hydrogen fluoride)
FC(=S)C1=NC(S)CO1
- FC(=S)C1=[NH+]C([S-])CO1: reaction energy 86 ± 3 kJ/mol; activation energy 139 ± 3 kJ/mol  ([1,3] hydrogen shift)
- F/C(S)=C1\OCC2SN12: reaction energy 129 ± 3 kJ/mol; activation energy 193 ± 3 kJ/mol
- FC(=S)C1(S)N=CCO1: reaction energy 27 ± 3 kJ/mol; activation energy 210 ± 9 kJ/mol  ([1,3] shift of a group)
- F/C(SS)=C1/N=CCO1: reaction energy 20 ± 3 kJ/mol; activation energy 221 ± 3 kJ/mol  ([1,5] shift of a group)
- C/C(S)=N\C(=O)C(F)=S: reaction energy -25 ± 3 kJ/mol; activation energy 272 ± 3 kJ/mol
- F/C(S)=C1\N=C(S)CO1: reaction energy 24 ± 3 kJ/mol; activation energy 288 ± 3 kJ/mol  ([1,5] hydrogen shift)
- CO/C(=N\C=S)C(F)=S: reaction energy 69 ± 3 kJ/mol; activation energy 331 ± 3 kJ/mol
COCC(=N)/C(Cl)=N\O
- COC/C(N)=C(\Cl)N=O: reaction energy 25 ± 3 kJ/mol; activation energy 36 ± 3 kJ/mol  ([1,5] hydrogen shift)
- O[N-]/C(Cl)=C1\COC[NH2+]1: reaction energy 153 ± 3 kJ/mol; activation energy 235 ± 3 kJ/mol
- COCC(=N)/C(Cl)=[NH+]\[O-]: reaction energy 47 ± 3 kJ/mol; activation energy 267 ± 3 kJ/mol  ([1,2] hydrogen shift)
- COCC(=N)O.N#CCl: reaction energy -91 ± 3 kJ/mol; activation energy 296 ± 3 kJ/mol
C=C1CN1SC#C/N=C\C
- C/C=N\C(=C=S)CC1=NC1: reaction energy -102 ± 3 kJ/mol; activation energy 51 ± 3 kJ/mol  ([3,3] sigmatropic shift)
- C=C1C[N-]1.CC=[N+]=C=C=S: reaction energy 133 ± 9 kJ/mol; activation energy 146 ± 9 kJ/mol  (dissociation)
OC[C@H]1CO[C@H](S)C1
- OCC(CO)CC=S: reaction energy 50 ± 2 kJ/mol; activation energy 156 ± 2 kJ/mol
- OCC1C=COC1.S: reaction energy 84 ± 2 kJ/mol; activation energy 237 ± 2 kJ/mol  (loss of hydrogen sulfide)
- CC(CO)COC=S: reaction energy 20 ± 2 kJ/mol; activation energy 322 ± 2 kJ/mol
- C=C1COC(S)C1.O: reaction energy 53 ± 2 kJ/mol; activation energy 322 ± 2 kJ/mol  (loss of water)
- OC[C@H]1COC[C@@H]1S: reaction energy 19 ± 2 kJ/mol; activation energy 352 ± 2 kJ/mol
- C=C(CO)CC(O)S: reaction energy 38 ± 2 kJ/mol; activation energy 364 ± 2 kJ/mol
- C=O.SC1CCCO1: reaction energy 87 ± 2 kJ/mol; activation energy 405 ± 3 kJ/mol  (loss of formaldehyde)
CN[C@H]1CC[C@H]1C=O
- CN/C=C/C/C=C\O: reaction energy 4 ± 2 kJ/mol; activation energy 151 ± 2 kJ/mol
- C/N=C/CC/C=C/O: reaction energy -4 ± 2 kJ/mol; activation energy 155 ± 2 kJ/mol
- C/N=C/CCCC=O: reaction energy -40 ± 2 kJ/mol; activation energy 190 ± 2 kJ/mol
- CCC(C=O)/C=N/C: reaction energy -39 ± 2 kJ/mol; activation energy 264 ± 9 kJ/mol
- CNC1CC/C1=C/O: reaction energy 27 ± 2 kJ/mol; activation energy 310 ± 2 kJ/mol  ([1,3] hydrogen shift)
C=C(N)N=C=O.F/C=C(/F)CCl
- NC1=NC(=O)[C@](F)(CCl)[C@H](F)C1: reaction energy -206 ± 4 kJ/mol; activation energy 95 ± 4 kJ/mol  ([4+2] cycloaddition)
- NC1=NC(=O)[C@H](F)[C@](F)(CCl)C1: reaction energy -202 ± 4 kJ/mol; activation energy 100 ± 4 kJ/mol  ([4+2] cycloaddition)
- N=C(CC(F)(CF)CCl)N=C=O: reaction energy -154 ± 4 kJ/mol; activation energy 162 ± 4 kJ/mol  (addition)
- C/C(N)=N\C(=O)C(Cl)/C(F)=C\F: reaction energy -95 ± 4 kJ/mol; activation energy 182 ± 4 kJ/mol  (addition)
CC(C)(O)/N=C/C(O)Cl
- CC(C)(O)/N=C/C=O.Cl: reaction energy 54 ± 3 kJ/mol; activation energy 163 ± 3 kJ/mol  (loss of hydrogen chloride)
- CC(C)=O.N=CC(O)Cl: reaction energy 69 ± 3 kJ/mol; activation energy 212 ± 3 kJ/mol  (loss of acetone)
- CC(C)(O)N=C=CO.Cl: reaction energy 150 ± 3 kJ/mol; activation energy 240 ± 3 kJ/mol  (loss of hydrogen chloride)
- C=C(C)/N=C/C(O)Cl.O: reaction energy 74 ± 3 kJ/mol; activation energy 316 ± 3 kJ/mol  (loss of water)
- C=NC(C)(C)O.O=CCl: reaction energy 73 ± 3 kJ/mol; activation energy 402 ± 3 kJ/mol
N/N=C\C1=NC(C(N)=O)=CC1
- N=N/C=C1/CC=C(C(N)=O)N1: reaction energy 45 ± 3 kJ/mol; activation energy 64 ± 3 kJ/mol  ([1,5] hydrogen shift)
- N/N=C\C1C=CC(C(N)=O)=N1: reaction energy 27 ± 3 kJ/mol; activation energy 131 ± 3 kJ/mol  ([1,5] hydrogen shift)
- N=C(O)C1=CCC(/C=N\N)=N1: reaction energy 72 ± 3 kJ/mol; activation energy 249 ± 3 kJ/mol  ([1,3] hydrogen shift)
- N=N/C=C1\CCC(C(N)=O)=N1: reaction energy 28 ± 3 kJ/mol; activation energy 324 ± 3 kJ/mol  ([1,7] hydrogen shift)
C=C/C=C(\C)C(C)(F)CN
- C=C(/C=C\C)C(C)(F)CN: reaction energy 14 ± 3 kJ/mol; activation energy 180 ± 3 kJ/mol  ([1,5] hydrogen shift)
- C=C/C=C(C)/C(C)=C\N.F: reaction energy 41 ± 3 kJ/mol; activation energy 238 ± 3 kJ/mol  (loss of hydrogen fluoride)
- C=C(C1CC1)C(C)(F)CN: reaction energy 50 ± 3 kJ/mol; activation energy 305 ± 9 kJ/mol
- C=CC[C@]1(C)NC[C@@]1(C)F: reaction energy 43 ± 3 kJ/mol; activation energy 319 ± 3 kJ/mol
C#CC(F)(CC)C(C)(C)N
- C=C=C(F)CC.CC(C)=N: reaction energy 77 ± 3 kJ/mol; activation energy 213 ± 3 kJ/mol
- C=C(C)N.C=C=C(F)CC: reaction energy 93 ± 3 kJ/mol; activation energy 244 ± 3 kJ/mol
- C#C/C(=C/C)C(C)(C)N.F: reaction energy 59 ± 3 kJ/mol; activation energy 251 ± 3 kJ/mol  (loss of hydrogen fluoride)
- C=C.C=C=C(F)C(C)(C)N: reaction energy 119 ± 3 kJ/mol; activation energy 253 ± 3 kJ/mol  (loss of ethylene)
- CCC1(F)C=CNC1(C)C: reaction energy -129 ± 3 kJ/mol; activation energy 336 ± 3 kJ/mol
- C.C#CC(F)(CC)C(C)=N: reaction energy 68 ± 3 kJ/mol; activation energy 358 ± 9 kJ/mol  (loss of methane)
CC(N)(CN)OO
- C=N.CC(N)=O.O: reaction energy -185 ± 2 kJ/mol; activation energy 163 ± 9 kJ/mol
- C/C(N)=C/N.OO: reaction energy 91 ± 2 kJ/mol; activation energy 218 ± 2 kJ/mol
- C=C(CN)OO.N: reaction energy 101 ± 2 kJ/mol; activation energy 312 ± 2 kJ/mol  (loss of ammonia)